Calculated reaction energies (gas phase, electronic energies; products apart, ions in contact; ±2 kJ/mol)

# C[C@@H](N)C[C@@H](C)Br
→ Br.C/C=C/C(C)N: energy change 93 kJ/mol  (loss of hydrogen bromide)
→ Br.C=CCC(C)N: energy change 103 kJ/mol  (loss of hydrogen bromide)
→ CC[C@H](Br)[C@@H](C)N: energy change 3 kJ/mol
→ C/C=C/C(C)[NH3+].[Br-]: energy change 39 kJ/mol  (loss of bromide)
→ C=CCC(C)Br.N: energy change 75 kJ/mol  (loss of ammonia)